Isomers, calculated energies in eV (electronic energies, gas phase; best shapes found; ±0.03 eV)

| isomer | energy |
|---|---|
| COP(C=S)C(=O)F | 0.00 |
| CO/P=C(\F)OC=S | 1.30 |
| COP(F)(=C=O)C=S | 1.34 |

| isomer | energy |
|---|---|
| CN(CBr)C(=O)CC=O | 0.00 |
| COC1=N[C@@H](Br)[C@H](O)C1 | 0.24 |
| CO/C(CC=O)=N/CBr | 0.80 |
| COC(/C=C/O)=N/CBr | 0.96 |
| COC1(/N=C\Br)CCO1 | 1.68 |
| CO[C@@]1(/N=C/Br)C[C@@H]1O | 2.06 |

| isomer | energy |
|---|---|
| O=C1CC[C@@H](Cl)[C@@H]1S | 0.00 |
| OC1=C(S)C(Cl)CC1 | 0.11 |
| CCC(Cl)C(S)=C=O | 0.84 |

| isomer | energy |
|---|---|
| CO/C(CO)=N\CP(C)C | 0.00 |
| CO/C(=C\O)NCP(C)C | 0.48 |
| COC1(NCP(C)C)CO1 | 0.88 |

| isomer | energy |
|---|---|
| CSCC(C)(C)C(N)=O | 0.00 |
| COC(=N)C(C)CSC | 1.07 |
| CO/C(N)=C(/C)CSC | 1.54 |

| isomer | energy |
|---|---|
| CC/N=C/CCC=O | 0.00 |
| C/C=N\CCCC=O | 0.16 |
| C/C=N\[C@@H]1CC[C@H]1O | 0.57 |